[1,3] shift of a group, calculated (electronic energies, gas phase; closed-shell steps only)

(reaction energy, barrier; kcal/mol)
CC/C(Cl)=C1/NO1>>CCC1(Cl)OC1=N  -43.6 ± 0.5  12.5 ± 2.1
CC(=O)[O+]1CC1C(C)C>>CC1=[O+]CC(C(C)C)O1  -38.4 ± 0.4  25.8 ± 0.4
CCPC(C)(C#CF)C=S>>CCPC(C)=C=C(F)C=S  -22.1 ± 0.7  41.5 ± 2.1
C=C1O[C@H](C)N[C@@H](CN)[C@@H]1C>>C[C@H]1CC(=O)[C@@H](C)[C@H](CN)N1  -16.1 ± 0.8  43.7 ± 0.8
C=C(CC)C1CS1>>CCC1=CCSC1  -16.6 ± 0.5  44.8 ± 2.1
C=CC(P)C#N>>N#C/C=C/CP  -3.8 ± 0.4  47.8 ± 0.4
CC(S)=C=C=NCF>>CC#C/C(S)=N/CF  -6.2 ± 0.6  48.2 ± 0.6
C[C@H]1[C@H](Br)[C@@H](C)[C@@H]1C=N>>C[C@H]1C=CN[C@@H](C)[C@@H]1Br  -15.7 ± 0.6  58.5 ± 2.1
C=NC1CCC1(C)C>>CC1(C)C=NCCC1  -24.1 ± 0.6  63.8 ± 2.1
CCC(C)SCNC>>CCC(C)[NH+](C)C[S-]  19.1 ± 0.6  64.4 ± 0.6
C/C=C(\Cl)SC(C)C>>CC(C)C(C)C(=S)Cl  -3.2 ± 0.6  71.4 ± 2.1
COP(=O)(OC)C(C)CO>>COP(=CCO)(OC)OC  56.6 ± 0.7  106.4 ± 0.8